Calculated reaction path (gas phase, electronic energies; machine-learned potential, ±2 kJ/mol)

C/C=C(/O)OC(=S)CC → CC=C=O.CCC(=O)S

19
reactant, positions in Å
C -0.739 1.229 2.110
C -1.844 0.580 1.345
C -1.685 -0.294 0.360
O -2.683 -0.963 -0.248
O -0.391 -0.704 0.003
C 0.025 -0.550 -1.257
S -0.857 0.088 -2.475
C 1.448 -1.005 -1.387
C 2.396 -0.056 -0.653
H 0.235 0.893 1.765
H -0.783 2.313 2.003
H -0.821 1.005 3.173
H -2.868 0.814 1.596
H -2.611 -0.775 -1.197
H 1.521 -2.007 -0.962
H 1.694 -1.054 -2.443
H 2.177 -0.035 0.413
H 2.304 0.955 -1.047
H 3.426 -0.382 -0.784

19
transition state, 96 kJ/mol above the reactant
C -0.762 0.868 2.349
C -1.936 0.456 1.519
C -1.952 -0.241 0.384
O -2.718 -0.750 -0.438
O -0.332 -0.526 -0.046
C 0.033 -0.563 -1.245
S -0.985 -0.343 -2.601
C 1.494 -0.807 -1.494
C 2.375 0.148 -0.697
H 0.153 0.386 2.021
H -0.607 1.948 2.310
H -0.925 0.605 3.394
H -2.930 0.725 1.852
H -2.131 -0.445 -1.736
H 1.690 -1.841 -1.198
H 1.683 -0.729 -2.562
H 2.189 0.047 0.369
H 2.181 1.181 -0.982
H 3.424 -0.068 -0.887

19
product, +14 kJ/mol relative to the reactant
C -1.378 0.818 2.523
C -2.693 0.715 1.799
C -2.884 -0.041 0.745
O -3.082 -0.715 -0.186
O 0.114 -0.229 -0.257
C 0.497 -0.543 -1.356
S -0.611 -0.937 -2.695
C 1.953 -0.667 -1.738
C 2.873 0.040 -0.759
H -0.618 0.219 2.030
H -1.029 1.850 2.540
H -1.478 0.478 3.553
H -3.560 1.272 2.125
H -1.719 -0.833 -1.948
H 2.169 -1.738 -1.778
H 2.079 -0.294 -2.757
H 2.716 -0.333 0.251
H 2.681 1.111 -0.750
H 3.913 -0.121 -1.032

Bond lengths, start to saddle to product (Å; atoms in order): C3-O5 1.40, 1.70, 3.17; O4-H14 0.97, 1.46, 2.23; S7-H14 2.34, 1.44, 1.34


CN(C)C(Cl)C#N → C=NC.N=C=CCl

14
reactant, positions in Å
C 1.045 -0.293 1.029
N -0.006 -0.657 0.085
C 0.455 -0.538 -1.292
C -1.201 0.080 0.356
Cl -2.611 -0.622 -0.488
C -1.114 1.512 -0.012
N -0.937 2.622 -0.284
H 0.697 -0.454 2.048
H 1.903 -0.937 0.852
H 1.364 0.752 0.920
H -0.347 -0.818 -1.971
H 0.790 0.477 -1.534
H 1.285 -1.226 -1.433
H -1.419 0.014 1.419

14
transition state, 303 kJ/mol above the reactant
C 1.094 0.002 0.877
N 0.178 -0.751 0.286
C 0.510 -1.011 -1.121
C -1.582 0.166 0.314
Cl -2.569 -0.549 -0.919
C -1.191 1.492 0.206
N -0.216 2.201 0.356
H 1.042 0.123 1.952
H 2.053 0.158 0.390
H 0.675 1.486 0.480
H -0.316 -1.500 -1.622
H 0.766 -0.092 -1.659
H 1.369 -1.680 -1.141
H -1.908 -0.133 1.301

14
product, +147 kJ/mol relative to the reactant
C 2.526 0.537 0.571
N 1.315 0.353 0.245
C 1.050 -0.438 -0.944
C -3.020 -0.565 0.216
Cl -3.534 -0.664 -1.435
C -2.148 0.347 0.589
N -1.417 1.253 0.949
H 2.753 1.121 1.455
H 3.358 0.127 -0.006
H -0.408 1.042 0.891
H 0.420 0.140 -1.618
H 1.964 -0.737 -1.464
H 0.486 -1.325 -0.657
H -3.441 -1.279 0.901

Bond lengths, start to saddle to product (Å; atoms in order): C1-H10 1.10, 1.59, 2.99; N2-C4 1.43, 1.99, 4.43; N7-H10 3.20, 1.15, 1.03